Calculated relative energies of isomers, kcal/mol (gas phase, no zero-point energy; best shapes found; ±0.6 kcal/mol)

isomer,energy
CSC1CSBO1,0
SCC1OBCS1,14
SC1CSCBO1,17
OBCS/C=C\S,23
S/C=C/OBCS,36
SCC1=[S+]C[BH2-]O1,39

isomer,energy
S=C1C=C([C@H]2C[C@@H]2Cl)S1,0
S=C(S)C=C=C/C=C/Cl,1
S=C(S)C#C[C@H]1C[C@@H]1Cl,14
S=C(S)/C=C1\[C@H]2[C@@H](Cl)[C@@H]12,19

isomer,energy
C=C(/C=C\N)OCN,0
C/C(=C\C=N)OCN,3
NCOC1=CC(N)C1,16

isomer,energy
C/[N+]1=C\CCCCCC1,0
C=CCCCC=[N+](C)C,9
C=C[N+](C)(C)CC1CC1,29